Partners for CC(=O)c1cccs1: lowest calculated barriers found (gas phase, no zero-point energy; relative to separate molecules)

| partner | products | barrier (kcal/mol) | reaction energy (kcal/mol) |
|---|---|---|---|
| ozone | CC(=O)[C@@]12OOO[C@@H]1C=CS2 | 9 ± 1 | -33 ± 1 |
| formic acid | CC(O)(OC=O)c1cccs1 | 12 ± 1 | -5 ± 1 |
| hydroxyborane | CC(OBO)c1cccs1 | 13 ± 1 | -46 ± 1 |
| formonitrile oxide | CC(=O)[C@@]12C=NO[C@@H]1C=CS2 | 18 ± 1 | -21 ± 1 |
| hydrogen bromide | CC(O)(Br)c1cccs1 | 18 ± 1 | -5 ± 1 |
| hydrogen sulfide | C/C(O)=C1\SC=CC1S | 28 ± 1 | 9 ± 1 |
| 1,3-butadiene | C=C[C@@H]1C[C@@H]2C=C[C@@]1(C(C)=O)S2 | 29 ± 1 | 1 ± 1 |
| 1-methoxybutadiene | CO[C@@H]1C=CC[C@@H]2C=C(C(C)=O)S[C@@H]21 | 34 ± 1 | -15 ± 1 |
| methyl vinyl ether | CO[C@@H]1C[C@@]2(C(C)=O)C=C[C@@H]1S2 | 38 ± 1 | 0 ± 1 |
| phenol | CC(=O)C1=CC[C@@H]([C@@H]2C=CC=CC2=O)S1 | 43 ± 1 | 15 ± 1 |
| 2-methoxybutadiene | CO/C(C)=C/CCC(=O)c1cccs1 | 50 ± 2 | -21 ± 1 |